Loss of acetaldehyde, calculated (electronic energies, gas phase; products apart; closed-shell steps only; machine-learned potential)

barrier, reaction energy in kJ/mol
C=C(O)[C@H](C)[C@H](C)O → C/C=C(/C)O.CC=O: 167 ± 1, +59 ± 1
C=C(O)[C@H](C)[C@H](C)O → C=C(O)CC.CC=O: 380 ± 1, +64 ± 1
CCOC(=C=O)C#N → CC=O.N#CC#CO: 279 ± 2, +100 ± 2
CC(=O)C(C)(S)C=O → C=C(S)C=O.CC=O: 295 ± 2, +98 ± 2
C=COC(C)([SiH3])COCC → CC=O.CCOCC(C)=[SiH2]: 231 ± 3, +90 ± 3
C[C@H](O)C[C@@](C)(N)Cl → CC(C)(N)Cl.CC=O: 402 ± 2, +58 ± 2
C#CCNC(C)O → C#CCN.CC=O: 173 ± 2, +53 ± 2
C=CONCC#CCN → CC=O.N=CC#CCN: 118 ± 3, -139 ± 3
C=COC(C)([SiH3])COCC → C=COC(C)(C)[SiH3].CC=O: 363 ± 9, +17 ± 3
C=COC(C)([SiH3])CNC → C=C([SiH3])CNC.CC=O: 178 ± 3, +13 ± 3
C=CCC(N)C(C)=O → C=C/C=C\N.CC=O: 313 ± 2, +92 ± 2
C=COC(C)([SiH3])CNC → CC=O.CN/C=C(\C)[SiH3]: 166 ± 3, -25 ± 3